Ring opening, calculated (gas phase, no zero-point energy)

reaction energy in kcal/mol
- CC1=C(Cl)OC2C=NNC2=N1 → C/C(=N/c1ccn[nH]1)C(=O)Cl: -25.1 ± 0.8
- C=C(CC)C1=COC1C → C=C(CC)/C(C=O)=C\C: -20.4 ± 0.4
- CC1=NCC1F → C=N/C(C)=C/F: 0.4 ± 0.4
- CCC1=C(C)C(C)C1 → C=C(CC)/C(C)=C/C: -5.2 ± 0.3
- CC1(C=C=O)CC=C1S → C=C/C(S)=C(/C)C=C=O: -8.9 ± 0.6
- CC1CC(Cl)=C1Cl → C=C(Cl)/C(Cl)=C\C: -2.5 ± 0.5